Computed barriers and reaction energies (gas phase, electronic energies)

CC(C)([OH:1])[Si:2]1(F)C[SiH2:3]1 → CC1(C)[OH+:1][SiH2:3]C[Si-:2]1F ([1,3] shift of a group): broken Si2–Si3; formed O1–Si3; Ea = 1.11 ± 0.02 eV   energy change +0.04 ± 0.02 eV

CC(C)([OH:1])[Si:2]1(F)C[SiH2:3]1 → CC1(C)[O:1][Si:2]1(F)C[SiH3:3] (rearrangement): broken O1–H4, Si2–Si3; formed O1–Si2, Si3–H4; Ea = 1.38 ± 0.02 eV   energy change -1.46 ± 0.02 eV

C[C:1](C)([OH:2])[Si:3]1(F)[SiH2][CH2:4]1 → C[C:1]1(C)[Si:3](F)([OH:2])[SiH2][CH2:4]1 (rearrangement): broken C1–O2, Si3–C4; formed C1–C4, O2–Si3; Ea = 1.59 ± 0.02 eV   energy change -2.33 ± 0.02 eV

CC(C)(O)[Si:1]1(F)[CH2:2][SiH2:3]1 → CC(C)(O)[SiH:1](F)[CH:2]=[SiH2:3] (rearrangement): broken Si1–Si3, C2–H4; formed Si1–H4; Ea = 3.09 ± 0.09 eV   energy change 0.00 ± 0.02 eV